Loss of hydrogen bromide: 6 computed examples (electronic energies, gas phase; products apart; closed-shell steps only; from a machine-learned potential, ±0.6 kcal/mol)

(reaction energy, barrier; kcal/mol)
CC[C@H](C)N1C[C@@H](O)C[C@@H]1Br → Br.CC[C@H](C)N1C=C[C@H](O)C1: +22.9, 21.7
CC#CC(Br)(CS)ON → Br.CC#C/C(=C/S)ON: +17.2, 28.1
C=C[C@H](C)[C@@H](Br)N=C → Br.C=C/C(C)=C\N=C: +13.8, 37.3
C[C@H](N)[C@H](F)[C@@H](S)Br → Br.C[C@H](N)[C@H](F)C=S: +17.5, 39.1
C=C(Cl)C(O)(CN)CBr → Br.C=C(Cl)C(=O)CCN: +10.8, 49.7
CC1C/C1=C(/Cl)C(=O)Br → Br.CC1=C(C(Cl)=C=O)C1: +44.0, 56.8